Isomers by computed energy, eV (gas phase, no zero-point energy; best shapes found; machine-learned potential)

CC1CC(CO)=NO1 < CC1C/C(=N\O)CO1 < O/N=C1\CCCOC1 < OCC1=NOCCC1 < C=CC/C(CO)=N\O < C[C@H]1C[C@@]1(CO)N=O
0.00, 0.07 ± 0.03, 0.12 ± 0.02, 0.19 ± 0.02, 0.60 ± 0.02, 1.36 ± 0.02

C[C@H]1[C@@H](F)OC[C@]1(O)Cl < CC(Cl)(CF)C(=O)CO < C/C(=C(\Cl)CO)C(O)F < C/C(=C/F)C(O)(Cl)CO < C[C@]1(CF)O[C@@]1(Cl)CO
0.00, 0.28 ± 0.03, 0.55 ± 0.03, 0.64 ± 0.03, 1.30 ± 0.03

C=C1C=C[C@H](O)C[C@H]1O < OCC1=CC=CCC1O < C[C@@]12C=C[C@@H](C[C@H]1O)O2 < CC1=C[C@@H]2O[C@@H]2C[C@H]1O < C=C(/C=C\C=O)C(C)O
0.00, 0.04 ± 0.02, 0.20 ± 0.02, 0.52 ± 0.02, 0.57 ± 0.02

NC1=CCCC12CS2=O < NC1=CCCC12CSO2 < CSOC1=C(N)C=CC1
0.00, 0.21 ± 0.03, 0.28 ± 0.03

C=N/C(=C/C)NC=O < CC=C=NCOC=N < CC#CNCOC=N
0.00, 0.99 ± 0.02, 1.41 ± 0.02

CC[C@]1(C)CN[C@H](C)C1=O < C=CC(=O)C(C)(CC)CN < C=NC(C)/C(O)=C(\C)CC < C=[NH+]C(C)/C([O-])=C(/C)CC
0.00, 0.64 ± 0.03, 1.03 ± 0.03, 2.88 ± 0.03

CCC/N=C(/C)C(N)=O < CC1=NCCCC1(N)O < C[C@]12NCCC[C@@]1(O)N2
0.00, 0.13 ± 0.03, 0.85 ± 0.03

CC(C)C#[N+]C(C)(C)C < CC(C)[N+]#CC(C)(C)C < CC(C)C#[N+]CC(C)C < CC(C)/C=[N+]1/CC1(C)C
0.00, 0.05 ± 0.03, 0.24 ± 0.03, 0.82 ± 0.03

FC1=[NH+]CSN=C1[S-] < FC1=C2SN2SCN1 < F/C(=[NH+]/C[S-])C1=NS1
0.00, 1.08 ± 0.02, 2.06 ± 0.09

O=C(O)C/C(=N/O)C(=O)O < O=C1C/C(=N/O)C(O)(O)O1 < O=C1OC(O)(O)C/C1=N/O < O=C(O)CC1=NOC1(O)O < O/N=C1/C=C(O)OC1(O)O
0.00, 0.50 ± 0.03, 0.54 ± 0.03, 1.13 ± 0.03, 1.18 ± 0.03